[1,3] shift of a group: 10 computed examples (gas phase, no zero-point energy; closed-shell steps only)

(reaction energy, barrier; kcal/mol)
C#CCBr | C=C=CBr | -0.4 ± 0.3 | 54.7 ± 2.0
N#CCC#CC(F)(F)F | N#CCC(F)=C=C(F)F | 14.5 ± 0.6 | 68.7 ± 0.6
C#CCNC(C)=O | C=C=CNC(C)=O | -3.2 ± 0.5 | 79.3 ± 0.5
COC(=N)C(C)(O)Br | CNC(=O)C(C)(O)Br | -19.6 ± 0.6 | 56.8 ± 0.6
C=C1OC2=CC1(S)CC2 | C=C1OC2(C=C1S)CC2 | -61.5 ± 2.1 | 20.6 ± 2.1
CC#CC(C)=O | CC(C)=C=C=O | 3.1 ± 0.2 | 85.4 ± 0.4
C#CCB(O)O | C=C=CB(O)O | -3.0 ± 0.4 | 44.4 ± 0.4
CC(=O)OC#CCC#N | CC(=O)C(=C=O)CC#N | -32.5 ± 0.6 | 40.0 ± 0.6
CSCC#CC(=O)O | CSCC(O)=C=C=O | 6.8 ± 0.6 | 67.3 ± 0.6
CC#CC(F)F | CC(F)=C=CF | 8.1 ± 0.4 | 66.1 ± 0.4